Loss of ketene, calculated barrier and reaction energy (gas phase, electronic energies; products apart; closed-shell steps only; machine-learned potential, ±2 kJ/mol)

barrier, reaction energy in kJ/mol
CC(=O)OC(=O)OCC(N)O → C=C=O.NC(O)COC(=O)O: 163, 100
CC(=O)OC#CC#CN → C=C=O.NC#CC=C=O: 181, 24
C=C(NC)C(C)(N=O)C(C)=O → C=C(NC)/C(C)=N/O.C=C=O: 196, 23
C=CC(N)C=C=O → C=C=O.C=CC=N: 231, 60
C/C=C(\Cl)NC(C)=O → C=C=O.CCC(=N)Cl: 276, 124
C=C(O)CSCC → C=C=O.[CH2-][SH+]CC: 299, 316
CC(=O)OCCC(=O)C(C)=O → C=C=O.CC(=O)C(=O)CCO: 331, 163
C=C(O)CCC(C)Cl → C=C=O.CCC(C)Cl: 379, 70
C=C(O)CSCC → C=C=O.CCSC: 382, 80
C=C(O)C(N)[SiH2]C → C=C=O.C[SiH2]CN: 385, 78
C=C(O)C(C)(CO)NC → C=C=O.CNC(C)CO: 396, 68
C=C(O)C(C)(Cl)NC → C=C=O.CNC(C)Cl: 400, 70